Isomers, calculated energies in kcal/mol (electronic energies, gas phase; best shapes found)

CCC(C)/C(N)=C(/N)F < C[C@@H]1CC[C@@](N)(F)[C-]1[NH3+] < CC/C(C)=C(\[NH3+])[C-](N)F
0.0, 35.7 ± 0.6, 64.5 ± 0.7

C=C1N=C(/C=C/C)CO1 < C=C=NC1=CC(C)OC1 < C=C=N/C(=C\C=C)CO < C=C=NC(=C=CC)CO < C/C=C1\CC#[N+][C-]1CO
0.0, 23.1 ± 0.6, 30.8 ± 0.6, 46.8 ± 0.6, 62.6 ± 2.1

C=C(N)/C(Cl)=C\C#N < NC1=C(Cl)C=C=NC1 < NC1C=N[C]C=C1Cl < NC12CN=C1C=C2Cl
0.0, 41.0 ± 0.6, 57.2 ± 0.6, 72.3 ± 0.6

C[C@@H]1O[C@@H](C=O)[C@@H]1C=S < CC(/C=C/S)OC=C=O < CC(C=C=S)O/C=C/O
0.0, 9.2 ± 0.6, 10.6 ± 0.6

C=C(CC)C/C=N\C=O < C/C=C1\CC=NCOC1 < C=C[C@@]12COCN[C@@H]1C2
0.0, 6.9 ± 0.6, 17.6 ± 0.6

COC1(O)CC1 < CO[C@@H]1C[C@@H]1O < COCC[C]O
0.0, 8.5 ± 0.3, 41.0 ± 0.3